[4+2] cycloaddition: 10 computed examples (electronic energies, gas phase; relative to separate molecules; from a machine-learned potential, ±0.8 kcal/mol)

(barrier, reaction energy; kcal/mol)
O=C=CCl.c1ccncc1 | Cl/C=C1\O[C@H]2C=C[C@@H]1N=C2 | 30 | 7
C=P.CN(C)/C=C/S(C)=O | CN(C)C1[CH-][S+](C)OCP1 | 30 | 6
O=C=CF.Oc1ccccc1 | O=C1[C@H]2C=C[C@H](C=C2O)[C@@H]1F | 40 | -18
C1=CCC=C1.CS(=O)(=O)C=C=O | CS1(=O)=CC(=O)C2C=CCC2O1 | 30 | -1
C=CC=C.O=C=Cc1cccs1 | C=C[C@H]1CC(=O)C=C2SC=C[C@@H]21 | 22 | -33
C=P.CC#C/C=C/N(C)C | CC1=C=CC(N(C)C)CP1 | 9 | -19
C=CC(=C)C.O=C=CC=O | CC1=CCC(=O)C(C=O)C1 | 31 | -41
C=C/C=C\OC.O=C=CS | CO[C@H]1C=CC[C@H](S)C1=O | 36 | -43
O=C=C[SiH3].Oc1ccccc1 | O=C1[C@H]2C=C[C@H](C(O)=C2)[C@@H]1[SiH3] | 48 | 5
C=C(C)C=C=O.c1cc[nH]c1 | CC1=CC(=O)[C@H]2NC=C[C@H]2C1 | 25 | -27